Isomers, calculated energies in kJ/mol (gas phase, electronic energies; best shapes found; machine-learned potential)

N=C1CSNC1(O)F < CC(=N)/C(F)=N/SO < CC(=N)C(O)(F)N=S < C=C([NH-])C(O)(F)[NH+]=S
0, 57 ± 9, 107 ± 9, 180 ± 9

C=C/C=C/[B-](O)(O)O < C=C/C=C\[B-](O)(O)O < C=CCC(O)B([O-])O < C=CCC1O[B-]1(O)O < C=CCC(O)=[B-](O)O
0, 4 ± 2, 35 ± 2, 83 ± 2, 188 ± 2

CP(C)(=O)CC(F)(F)F < CP(C)(=O)C(F)(F)CF < CP(C)(O)=CC(F)(F)F < C=P(C)(O)CC(F)(F)F < C=P(C)(C)OC(F)(F)F
0, 85 ± 3, 121 ± 3, 155 ± 3, 159 ± 3

CC1=CCC(CS)=C1 < C=C/C(C)=C\C1CS1 < C=C/C=C(/C)C(=C)S < C=C=C(C)/C=C/CS < C#C/C(C)=C\CCS
0, 71 ± 2, 78 ± 2, 131 ± 2, 140 ± 2

NOC1CSN=C1SN < CC1(ON)SN=C1SN < C/C(ON)=C(\N=S)SN < CC(=C=[N+]([S-])SN)ON
0, 64 ± 9, 143 ± 9, 211 ± 9

CC1=CC=CC(C)(N)N1 < CC(=N)/C=C\C=C(/C)N < CC(=N)/C=C\CC(C)=N < C[C@H]1C=C[C@@H]2C[C@]2(N)N1 < C[C@H]1C=C[C@@H]2N[C@]2(C)N1
0, 55 ± 3, 68 ± 3, 96 ± 3, 103 ± 3